Loss of acetaldehyde, calculated (electronic energies, gas phase; products apart; closed-shell steps only; machine-learned potential, ±0.7 kcal/mol)

barrier, reaction energy in kcal/mol
C#CN(C)OC(C)NC → CC=O.CN=C=CNC: 26.8, -32.2
CC(O)C#CC#N → C#CC#N.CC=O: 72.2, 16.4
CC1=C([C@@H](C)O)[C@H](Br)CC1 → CC1=CC(Br)CC1.CC=O: 85.0, 15.9
CC/C(Br)=C(\CN)C(C)O → CC/C(Br)=C\CN.CC=O: 90.3, 17.5